Computed activation energies (gas phase, electronic energies; relative to separate molecules)

Start: CN(O)[C@]12CC[C@H](CS1)OC2
1. CN(O)C1=CCC(CS)OC1; barrier 47.4 ± 0.8 kcal/mol
2. C=N[C@]12CC[C@H](CS1)OC2.O; barrier 59.3 ± 0.8 kcal/mol  (loss of water)
3. CN(O)[C@H]1CC[C@H](C=S)OC1; barrier 73.1 ± 2.2 kcal/mol
4. CN1CO[C@@H]2CC[C@@]1(O)SC2; barrier 77.7 ± 0.8 kcal/mol
5. CN(O)C1(CO)CCC=CS1; barrier 78.1 ± 0.8 kcal/mol
6. CN(O)C1(CO)CC=CCS1; barrier 79.6 ± 0.8 kcal/mol
7. CN(O)C1(C=O)CCCCS1; barrier 88.4 ± 2.2 kcal/mol


Start: C/C=C(\Cl)Br.FC1=CC1(F)Cl
1. C=C[C@](Cl)(Br)[C@H]1[C@H](F)[C@@]1(F)Cl; barrier 31.8 ± 0.8 kcal/mol  (addition)
2. C=C[C@](Cl)(Br)[C@@]1(F)C[C@@]1(F)Cl; barrier 32.5 ± 0.8 kcal/mol  (addition)
3. C=C[C@](Cl)(Br)[C@@H]1[C@@H](F)[C@@]1(F)Cl; barrier 33.7 ± 0.8 kcal/mol  (addition)